Easiest reactions found, calculated (gas phase, no zero-point energy; products apart; closed-shell steps only; machine-learned potential)

# CO[C@@H]1CC[C@H]1ON

| product | barrier (kJ/mol) | reaction energy (kJ/mol) | kind |
|---|---|---|---|
| COC(C=O)CCN | 244 ± 9 | -192 ± 2 |  |
| C=C.CO/C=C\ON | 314 ± 3 | 116 ± 2 | retro-[2+2] cycloaddition |
| CO.NOC1=CCC1 | 336 ± 2 | 88 ± 2 | loss of methanol |


# CC(C)(F)CS

| product | barrier (kJ/mol) | reaction energy (kJ/mol) | kind |
|---|---|---|---|
| CC1(C)CS1.F | 219 ± 2 | 54 ± 2 | loss of hydrogen fluoride |
| C=C(C)CS.F | 239 ± 2 | 74 ± 2 | loss of hydrogen fluoride |
| CC(C)=CS.F | 246 ± 2 | 66 ± 2 | loss of hydrogen fluoride |
| C=C(C)C.FS | 358 ± 2 | 184 ± 2 |  |
| CC(C)(F)C=S.[H][H] | 369 ± 2 | 154 ± 2 | loss of hydrogen |
| CCC(C)(F)S | 400 ± 2 | 8 ± 2 |  |


# C/C(=C1\CN=C1F)C(C)(O)Br

| product | barrier (kJ/mol) | reaction energy (kJ/mol) | kind |
|---|---|---|---|
| Br.CC(=O)/C(C)=C1/CN=C1F | 112 ± 3 | 45 ± 3 | loss of hydrogen bromide |
| C=NC(F)=C=C(C)C(C)(O)Br | 197 ± 3 | 61 ± 3 | ring opening |
| CC1=C2CN[C@@]2(F)O[C@]1(C)Br | 317 ± 3 | 11 ± 3 |  |
| C=C(Br)/C(C)=C1/CN=C1F.O | 319 ± 3 | 73 ± 3 | loss of water |
| C=C(C1=C(F)NC1)C(C)(O)Br | 384 ± 3 | 41 ± 3 | [1,5] hydrogen shift |